Isomers, calculated energies in kcal/mol (electronic energies, gas phase; best shapes found)

CC([SiH3])/C=C/S ≈ CC([SiH3])CC=S < [SiH3][C@@H]1C[C@@H](S)C1 < CC1C[CH-][SH+][SiH2]1
0, 0, 4 ± 1, 28 ± 1

---

C#CC(=O)NCO < C=C=C(O)NC=O < C#CC(=O)OCN < OC1=C=COCN1 < C#CC1(O)NCO1
0, 1 ± 1, 7 ± 1, 26 ± 1, 31 ± 1

---

CC(C)[C@]1(F)CC(N)=N[C@@H]1C < CC(C)[C@]1(F)CC(=N)N[C@@H]1C < C[C@H]1C[C@@]2(N)C[C@]1(F)[C@@H](C)N2 < CC(C)[C@@](C)(F)[C@@H](C)N=C=N
0, 4 ± 1, 8 ± 1, 19 ± 1

---

O=C1CCBNC1S < O=C1CC[BH-]2[NH2+]C21S ≈ B/N=C(\S)C(=O)CC < BCCC(=O)C(N)=S < BCCC(=O)C(=N)S < BC/C=C(\O)C(=N)S
0, 25 ± 1, 25 ± 1, 41 ± 1, 53 ± 1, 58 ± 1

---

COP1/C(=C\Cl)C=CS[SiH]1C < CO/C(=C\Cl)[Si]1(C)PC=CS1 < CO/C(=C\Cl)P1C=CS[SiH]1C < CO[SiH](C)S/C=C\P=C=CCl < COP1(=C=CCl)C=CS[SiH]1C < CO/C(=C\Cl)P1=CCS[Si]=1C
0, 8 ± 1, 12 ± 1, 16 ± 1, 31 ± 1, 59 ± 2

---

CC1(Cl)CCCC1=O < CC1(Cl)CCC=C1O < CC(Cl)CCC=C=O < C=C(Cl)CCCC=O < C=CC(C)(Cl)C(=C)O
0, 10 ± 1, 22 ± 1, 23 ± 1, 31 ± 1